Calculated reaction energies (electronic energies, gas phase; products apart, ions in contact; closed-shell steps only; machine-learned potential)

From CC#CNNC
1. C=N.CC=C=N; ΔE -68 ± 2 kJ/mol

From C=CC1=CCC1(C)OC
1. C=CC(C=C)=C(C)OC; ΔE -17 ± 2 kJ/mol  (ring opening)
2. C=CC1=C(C)CC1.C=O; ΔE 45 ± 2 kJ/mol  (loss of formaldehyde)
3. C=C(CC=C=CC)OC; ΔE 27 ± 2 kJ/mol
4. C[C@@H]1CO[C@]2(C)CC=C12; ΔE -11 ± 2 kJ/mol
5. C=C[C@@]12CC[C@]1(OC)C2; ΔE 41 ± 2 kJ/mol

From CC1CCC(C)(C)N1S
1. CC1CCC(C)(C)[NH+]1[S-]; ΔE 28 ± 3 kJ/mol  ([1,2] hydrogen shift)
2. C=CCCC(C)(C)NS; ΔE 74 ± 3 kJ/mol
3. C=C(C)CCC(C)NS; ΔE 69 ± 3 kJ/mol
4. C.CC1=CCC(C)N1S; ΔE 71 ± 3 kJ/mol  (loss of methane)
5. CC1(C)CCCCN1S; ΔE 12 ± 3 kJ/mol

From CCCC(SC)N(C)O
1. CCCC(O)N(C)SC; ΔE -114 ± 3 kJ/mol
2. C=NC(CCC)SC.O; ΔE -94 ± 3 kJ/mol  (loss of water)
3. C=[S+]C(CCC)NC.[OH-]; ΔE 255 ± 9 kJ/mol  (loss of hydroxide)
4. CCCCSC.CN=O; ΔE 93 ± 3 kJ/mol

From C/[O+]=C/Br
1. C=[O+]CBr; ΔE 39 ± 1 kJ/mol  ([1,3] hydrogen shift)
2. C.[O+]#CBr; ΔE 55 ± 1 kJ/mol  (loss of methane)

From CC#CN(C)S
1. CC=C=[N+](C)[S-]; ΔE 2 ± 2 kJ/mol  ([1,4] hydrogen shift)
2. CN=C=C(C)S; ΔE -103 ± 2 kJ/mol  ([1,3] shift of a group)